Computed reactions, easiest found (gas phase, electronic energies; reactants and products apart)

Reactant: C#CO/C(=C/[SiH3])[SiH2]C
Product: C=C=O.C[SiH2]C#C[SiH3]
Barrier: 26 ± 1 kcal/mol
Reaction energy: -20 ± 1 kcal/mol

Reactant: C#CO/C(=C/[SiH3])[SiH2]C
Product: C=C=O.C[SiH]=C=C[SiH3]
Barrier: 48 ± 1 kcal/mol
Reaction energy: +9 ± 1 kcal/mol

Reactant: C#CO/C(=C/[SiH3])[SiH2]C
Product: C=[C-]/[O+]=C(\C=[SiH2])[SiH2]C
Barrier: 55 ± 1 kcal/mol
Reaction energy: +40 ± 2 kcal/mol


Reactant: C=C1NC1N.C=C=C1C=CN1
Product: NC1N=C1CC/C=C1\C=CN1
Barrier: 22 ± 1 kcal/mol
Reaction energy: -46 ± 1 kcal/mol

Reactant: C=C1NC1N.C=C=C1C=CN1
Product: C=C1C2=C[C@@H](C[C@]13N[C@H]3N)N2
Barrier: 27 ± 1 kcal/mol
Reaction energy: -27 ± 1 kcal/mol